[R]CS(=O)(=O)Cl with dimethylamine: computed barriers against R (gas phase, electronic energies; relative to separate molecules; products in contact; lowest routes found; ±0.8 kcal/mol)

R = trifluoromethoxy: CNC.O=S(=O)(Cl)COC(F)(F)F → C[N+](C)=S(=O)(O)COC(F)(F)F.[Cl-]

R,barrier / kcal/mol,reaction energy / kcal/mol
trifluoromethoxy,44.7,+25.6
ethynyl,46.5,+24.2
mercapto,47.7,+24.4
trifluoromethyl,47.9,+23.9
formyl,50.0,+23.6